Computed reactions and their energies (gas phase, no zero-point energy; products apart; closed-shell steps only; ±3 kJ/mol)

reactant: CC(=N)[C@](N)(F)[C@@H]1N[C@@H]1C
product: CC(=N)CC(N)(F)C(C)=N
reaction energy: -81 kJ/mol

reactant: CC(=N)[C@](N)(F)[C@@H]1N[C@@H]1C
product: CC(=N)[C@](N)(F)[C-]1[NH2+][C@@H]1C
reaction energy: 177 kJ/mol

reactant: CC(=N)[C@](N)(F)[C@@H]1N[C@@H]1C
product: C=C[C@@H](N)[C@@](N)(F)C(C)=N
reaction energy: -49 kJ/mol

reactant: CC(=N)[C@](N)(F)[C@@H]1N[C@@H]1C
product: CC(=N)/C(F)=C1/NC1C.N
reaction energy: 119 kJ/mol

reactant: CC(=N)[C@](N)(F)[C@@H]1N[C@@H]1C
product: C=C(N)[C@](N)(F)[C@@H]1N[C@@H]1C
reaction energy: 12 kJ/mol

reactant: CC/C(NN)=C(\C)N
product: CCC(=N)C(C)=N.N
reaction energy: -86 kJ/mol

reactant: CC/C(NN)=C(\C)N
product: CC/C(=N\N)C(C)=N.[H][H]
reaction energy: 60 kJ/mol

reactant: CC/C(NN)=C(\C)N
product: [CH2-]/C([NH3+])=C(\CC)NN
reaction energy: 240 kJ/mol